Calculated reactions, lowest barriers found (gas phase, electronic energies; products apart; closed-shell steps only)

# CC(=O)O/N=C/N(C)C

| product | reaction energy (eV) | barrier (eV) |
|---|---|---|
| CC(=O)O.CN(C)C#N | -1.11 ± 0.03 | 1.78 ± 0.03 |
| C=C(O)O/N=C/N(C)C | 0.99 ± 0.03 | 3.14 ± 0.03 |
| C=C=O.CN(C)/C=N/O | 1.58 ± 0.03 | 3.27 ± 0.03 |
| C=[N+](C)C[N-]OC(C)=O | 2.93 ± 0.09 | 3.94 ± 0.03 |

# FC(Cc1ccco1)c1cccs1

| product | reaction energy (eV) | barrier (eV) |
|---|---|---|
| C=C1OC=C[C@@H]1[C@@H]1C=CS/C1=C/F | 1.68 ± 0.04 | 2.68 ± 0.04 |
| FC1=C2SC=C[C@@H]2[C@H]2C=CO[C@@H]2C1 | 0.90 ± 0.04 | 4.48 ± 0.10 |
| FC(C=C=CC=S)Cc1ccco1 | 2.06 ± 0.04 | 4.57 ± 0.04 |

# FCCc1cccs1

| product | reaction energy (eV) | barrier (eV) |
|---|---|---|
| C=Cc1cccs1.F | 0.42 ± 0.02 | 2.70 ± 0.02 |
| F[C@@H]1C[C@]12C=CCS2 | 1.36 ± 0.02 | 3.94 ± 0.02 |
| FC/C=C1/C=CCS1 | 0.67 ± 0.02 | 4.20 ± 0.02 |
| FC/C=C1\C=CCS1 | 0.72 ± 0.02 | 4.22 ± 0.03 |
| C=C=CC(=S)CCF | 1.94 ± 0.02 | 4.61 ± 0.02 |